Loss of hydrogen, calculated (electronic energies, gas phase; products apart, ions in contact; closed-shell steps only; machine-learned potential)

(barrier, reaction energy; kcal/mol)
CCC#C[SiH2]N → CC=C=C=[SiH]N.[H][H]: 71 ± 1, 60 ± 1
C[SiH2]C(C)(N)C=O → C[Si@@H]1N[C@@]1(C)C=O.[H][H]: 72 ± 1, 30 ± 1
NC(N)OCS → NC(N)OC=S.[H][H]: 81 ± 1, 24 ± 1
N#CCC[SiH3] → N#CCC=[SiH2].[H][H]: 94 ± 1, 56 ± 1
CB(CO)C(C)(C)O → CB(C=O)C(C)(C)O.[H][H]: 100 ± 1, 33 ± 1
CCOS(=O)(=O)[O-] → C=COS(=O)(=O)[O-].[H][H]: 102 ± 2, 33 ± 1